Isomers by computed energy, kJ/mol (electronic energies, gas phase; best shapes found; from a machine-learned potential, ±2 kJ/mol)

| isomer | energy |
|---|---|
| CNC(=O)C(Cl)Br | 0 |
| C/N=C(/O)C(Cl)Br | 70 |
| COC(=N)C(Cl)Br | 73 |
| CN/C(O)=C(\Cl)Br | 94 |
| C[NH2+]/C([O-])=C(\Cl)Br | 170 |